Calculated relative energies of isomers, kcal/mol (gas phase, no zero-point energy; best shapes found; ±0.8 kcal/mol)

| isomer | energy |
|---|---|
| C=C1CCCC(=O)P1CCN | 0.0 |
| C=C1CC(C)C(=O)P1CCN | 1.7 |
| C=CC(=O)P(CCN)C(=C)C | 20.8 |
| C/C(CCC=C=O)=P\CCN | 27.4 |